Loss of acetaldehyde, calculated barrier (electronic energies, gas phase; closed-shell steps only; ±3 kJ/mol)

(barrier; kJ/mol)
CC(O)/C(C#N)=C\O | CC=O.N=C=C=CO | 269
C[C@@H](O)[C@@H]1C=CCN1 | C1=CNCC1.CC=O | 210
C=CN([C@H](C)O)[C@@H](N)O | C/C=N/C(N)O.CC=O | 156
CC(=S)[C@@](C)(ONO)[C@H](C)O | C/C(S)=C(/C)ONO.CC=O | 157
C[C@@H](O)O[C@@H](C)/N=C\N | CC(O)/N=C\N.CC=O | 205
C/C(=C/[C@@H](N)[C@@H](C)O)[C@@H](C)O | CC=O.C[C@@H](O)[C@@H](C)/C=C\N | 208